Computed reactant, transition state and product (electronic energies, gas phase; ±0.6 kcal/mol)

C/C=C(/S)C(O)COC → C=C/C(S)=C/COC.O (loss of water)

21
reactant, positions in Å
C 0.24 -2.92 1.36
C 0.27 -1.53 1.88
C -0.06 -0.42 1.20
S -0.18 1.09 2.12
C -0.47 -0.49 -0.27
O 0.53 -1.15 -1.04
C -0.80 0.83 -0.92
O 0.40 1.58 -1.02
C 0.21 2.76 -1.76
H -0.21 -3.59 2.09
H -0.31 -3.01 0.42
H 1.26 -3.28 1.17
H 0.58 -1.40 2.92
H 0.44 1.87 1.23
H -1.36 -1.12 -0.34
H 1.23 -0.50 -1.18
H -1.20 0.64 -1.92
H -1.55 1.38 -0.33
H -0.11 2.54 -2.78
H -0.54 3.40 -1.29
H 1.16 3.29 -1.79

21
transition state, 61.6 kcal/mol above the reactant
C 0.24 -2.73 1.33
C 0.10 -1.48 1.92
C -0.41 -0.35 1.28
S -0.37 1.23 2.03
C -0.72 -0.53 -0.13
O 0.58 -1.26 -0.82
C -0.88 0.68 -1.00
O 0.39 1.29 -1.10
C 0.32 2.58 -1.67
H 0.68 -3.53 1.91
H -0.46 -3.06 0.57
H 0.81 -1.94 -0.00
H 0.55 -1.32 2.90
H 0.84 1.68 1.65
H -1.44 -1.32 -0.36
H 1.22 -0.53 -0.83
H -1.25 0.41 -1.99
H -1.59 1.36 -0.51
H -0.13 2.55 -2.67
H -0.28 3.24 -1.03
H 1.33 2.96 -1.74

21
product, 7.2 kcal/mol relative to the reactant
C -0.28 -2.82 1.85
C -0.49 -1.58 2.30
C -0.50 -0.39 1.44
S 0.12 1.05 2.27
C -0.94 -0.40 0.18
O 1.95 -1.03 -1.76
C -0.98 0.80 -0.71
O 0.34 1.24 -1.00
C 0.34 2.35 -1.88
H -0.31 -3.67 2.52
H -0.07 -3.02 0.81
H 2.37 -1.38 -0.97
H -0.65 -1.42 3.36
H 0.44 1.73 1.16
H -1.31 -1.33 -0.22
H 1.46 -0.26 -1.44
H -1.50 0.56 -1.65
H -1.52 1.62 -0.22
H -0.11 2.09 -2.84
H -0.21 3.19 -1.44
H 1.38 2.64 -2.03

Changing bonds at start, saddle and product (Å; atoms numbered as listed): C1–H12 1.09, 1.65, 4.13; C5–O6 1.42, 1.64, 3.54; O6–H12 3.16, 1.08, 0.96


CN1N=COC(=N)[SiH2]1 → CN1N=CO[SiH2]1.[C-]#[NH+]

15
reactant, positions in Å
C -0.81 -2.22 0.19
N -0.18 -0.91 0.16
N 0.37 -0.58 1.38
C 0.99 0.51 1.56
O 1.25 1.55 0.71
C 0.66 1.61 -0.54
N 0.95 2.55 -1.34
Si -0.57 0.29 -1.02
H -1.17 -2.46 -0.81
H -1.65 -2.25 0.89
H -0.08 -2.97 0.48
H 1.43 0.70 2.53
H 1.64 3.19 -0.94
H -1.94 0.83 -0.92
H -0.35 -0.23 -2.37

15
transition state, 23.9 kcal/mol above the reactant
C -0.50 -2.17 0.63
N -0.25 -0.75 0.51
N 0.73 -0.31 1.39
C 0.98 0.93 1.23
O 0.30 1.68 0.34
C 0.39 1.29 -1.43
N 1.26 1.78 -2.10
Si -0.99 0.30 -0.63
H 0.41 -2.75 0.47
H -0.90 -2.41 1.62
H -1.24 -2.46 -0.12
H 1.73 1.42 1.84
H 1.99 2.37 -1.71
H -2.10 1.22 -0.34
H -1.51 -0.65 -1.64

15
product, -4.0 kcal/mol relative to the reactant
C -1.15 -2.21 1.27
N -0.37 -1.05 0.93
N 0.49 -0.61 1.93
C 1.12 0.42 1.51
O 0.89 0.90 0.25
C 0.52 2.09 -2.52
N 1.03 3.00 -3.03
Si -0.25 -0.07 -0.49
H -0.51 -3.09 1.42
H -1.72 -2.04 2.18
H -1.84 -2.43 0.46
H 1.85 0.95 2.10
H 1.49 3.78 -3.45
H -1.50 0.63 -0.84
H 0.27 -0.78 -1.67

Bond lengths, start to saddle to product (Å; atoms in order): O5–C6 1.38, 1.82, 3.04; C6–Si8 1.87, 1.87, 3.06; O5–Si8 2.81, 2.12, 1.68